Computed reactions, easiest found (electronic energies, gas phase; products apart; machine-learned potential, ±0.02 eV)

Reactant: C/C=C1\CN=C1CC
Product: C=NC(=C=CC)CC
Reaction energy: 0.57 eV
Barrier: 1.86 eV

Reactant: C/C=C1\CN=C1CC
Product: CC=C=NC/C=C\C
Reaction energy: 0.41 eV
Barrier: 4.00 eV

Reactant: C/C=C1\CN=C1CC
Product: CCC1=CN=C1CC
Reaction energy: 1.42 eV
Barrier: 4.06 eV

* * *

Reactant: CC(C=S)C(=O)S
Product: C/C=C/S.O=C=S
Reaction energy: -0.29 eV
Barrier: 1.16 eV

Reactant: CC(C=S)C(=O)S
Product: CC(C=S)C(O)=S
Reaction energy: 0.10 eV
Barrier: 1.44 eV

Reactant: CC(C=S)C(=O)S
Product: C[C@@H]1C(=O)S[C@@H]1S
Reaction energy: -0.31 eV
Barrier: 1.79 eV

Reactant: CC(C=S)C(=O)S
Product: C/C(=C\S)C(=O)S
Reaction energy: -0.21 eV
Barrier: 2.60 eV

Reactant: CC(C=S)C(=O)S
Product: CC1=C(S)OC1S
Reaction energy: 1.24 eV
Barrier: 2.90 eV